Isomers by computed energy, kcal/mol (electronic energies, gas phase; best shapes found)

isomer,energy
C/C=C1/CSCC1=O,0.0
CC#CC(=O)CSC,30.7 ± 0.6
CC=C=C1CSCO1,37.5 ± 0.6
CC#C/C(O)=C\SC,39.9 ± 0.6
C=C=C=C(O)CSC,49.2 ± 0.6

---

isomer,energy
C=C1C(=C=O)CNC1CO,0.0
C=N/C(CO)=C(\C)C=C=O,9.2 ± 0.7
CC(=C=C=O)C1COCN1,17.2 ± 0.7
CC#CC(=O)C/N=C/CO,19.0 ± 0.7
C=NC(CO)C(C)=C=C=O,25.6 ± 0.7

---

isomer,energy
CCC/C(=C/F)C(=O)CC,0.0
CCC(=O)C(C)C/C=C/F,0.4 ± 0.7
C=CC(O)(CC)/C(C)=C\F,16.7 ± 0.7
CC[C@@]1(O)/C(=C\F)C[C@H]1C,17.1 ± 0.7
C[C@@H]1C[C@H]2[C@@H](F)CC[C@]12O,19.2 ± 0.7

---

isomer,energy
C=C(Cl)C(F)Cl,0.0
CC(F)=C(Cl)Cl,1.1 ± 0.4
F/C=C/C(Cl)Cl,3.0 ± 0.4
FCC=C(Cl)Cl,3.8 ± 0.4
F[C@@]1(Cl)C[C@@H]1Cl,12.0 ± 0.4
FC1CC1(Cl)Cl,14.8 ± 0.4

---

isomer,energy
C#CC(F)(F)Cl,0.0
FC1(F)C=C1Cl,9.5 ± 0.4
FC1=CC1(F)Cl,18.9 ± 0.4
FC1=C(Cl)C1F,21.6 ± 0.4
FC1=C(F)C1Cl,29.4 ± 0.4
F[C]/C=C(/F)Cl,38.2 ± 0.4

---

isomer,energy
N#C/N=C1/N=C=CN1,0.0
N=C=NC1=NC=C=N1,16.3 ± 2.1
N#C[N-]C1=NCC#[N+]1,20.0 ± 2.1
[C]1N=C2N=C=NC1N2,69.9 ± 2.1

---

isomer,energy
C=C(CC=N)C(=O)Cl,0.0
C=C(C=O)CC(=N)Cl,1.8 ± 0.6
C=C(C=O)C/C=N\Cl,28.5 ± 0.6
C=C1CC=NOC1Cl,35.8 ± 0.6
C=C(/C=C\N=O)CCl,57.3 ± 0.6
O=NC1CC(=CCl)C1,65.0 ± 0.6

---

isomer,energy
C[S+]1CC[BH-]1COC=O,0.0
CSCB1COCOC1,11.8 ± 0.6
C[S+]1CC2OCOC[BH-]21,17.3 ± 0.6
C[S+]1C=C[BH-]1COCO,27.5 ± 0.6

---

isomer,energy
CCC(Br)(CC)CCS,0.0
CCC(S)(CC)CCBr,0.4 ± 0.6
CCC(CC)(CS)CBr,2.4 ± 0.6

---

isomer,energy
CNC(=N)N(O)NC,0.0
CNC(N)(N=O)NC,2.7 ± 0.6
CNC1(N)N(C)N1O,18.9 ± 0.6